Lowest calculated barriers found (gas phase, no zero-point energy; reactants and products apart; from a machine-learned potential)

**O=C(Cl)C1(Br)CN1**

| product | barrier (kcal/mol) | reaction energy (kcal/mol) |
|---|---|---|
| C=[NH+]/C(Br)=C(/[O-])Cl | 34.2 ± 0.5 | 3.2 ± 0.5 |
| N=C(CBr)C(=O)Cl | 49.1 ± 2.1 | -18.5 ± 0.5 |
| Br.O=C(Cl)C1=NC1 | 49.8 ± 0.5 | 28.1 ± 0.5 |
| N=C(Br)CCl.[C-]#[O+] | 59.7 ± 0.5 | -11.9 ± 0.5 |
| O[C@]1(Cl)N2C[C@@]21Br | 62.3 ± 0.5 | 31.0 ± 0.5 |
| Cl.O=C1N2CC12Br | 63.0 ± 0.5 | 36.8 ± 0.5 |
| ClC1=C(Br)CNO1 | 64.3 ± 2.1 | 33.6 ± 0.5 |

---

**C=C(S)C#CCl.C=CP(C)CP**

| product | barrier (kcal/mol) | reaction energy (kcal/mol) |
|---|---|---|
| CC(CC(=S)C#CCl)P(C)CP | 21.9 ± 0.8 | -26.8 ± 0.8 |
| CP(CP)CCCC(=S)C#CCl | 22.6 ± 0.8 | -27.2 ± 0.8 |
| CP(CP)C1CC(S)=C=C(Cl)C1 | 24.8 ± 0.9 | -30.2 ± 0.8 |
| CP(CP)C1CCC(S)=C=C1Cl | 26.4 ± 0.8 | -32.0 ± 0.8 |

---

**N#CCCC=C=CCl**

| product | barrier (kcal/mol) | reaction energy (kcal/mol) |
|---|---|---|
| C=C=N/C(C=C)=C/Cl | 47.1 ± 0.6 | 13.5 ± 0.6 |
| C=C=N/C(C=C)=C\Cl | 48.0 ± 0.6 | 13.1 ± 0.6 |
| N#C[C@H]1C[C@H]1/C=C/Cl | 50.3 ± 0.6 | -7.7 ± 0.6 |
| N#C[C@H]1C[C@H]1/C=C\Cl | 50.8 ± 2.1 | -8.9 ± 0.6 |
| N#C[C@H]1C[C@@H]1/C=C\Cl | 51.0 ± 0.6 | -8.6 ± 0.6 |
| C#C/C=C/CC#N.Cl | 59.5 ± 0.6 | 14.6 ± 0.6 |
| N=C=CCC=C=CCl | 93.7 ± 0.6 | 26.9 ± 0.6 |